Computed reactions, easiest found (electronic energies, gas phase; reactants and products apart; closed-shell steps only; machine-learned potential)

Reactions of C#CC1=N[C@@H]2C[C@H]2CS1

| product | reaction energy (kcal/mol) | barrier (kcal/mol) |
|---|---|---|
| C#CC(=S)/N=C/CC=C | -16 ± 1 | 13 ± 1 |
| C=C=C1SC[C@]23C[C@H]2N13 | 14 ± 1 | 88 ± 1 |

Reactions of C=C(C=O)NP.CC(P)=C1CC1

| product | reaction energy (kcal/mol) | barrier (kcal/mol) |
|---|---|---|
| CC(=P)C1(C(C)(C=O)NP)CC1 | -22 ± 1 | 18 ± 1 |
| C=C(P)C1(C(C)(C=O)NP)CC1 | -20 ± 1 | 29 ± 1 |

Reactions of FCCC#CS.O=C/C=C\CO

| product | reaction energy (kcal/mol) | barrier (kcal/mol) |
|---|---|---|
| OCC1C=COC(S)=C1CCF | -45 ± 1 | 24 ± 1 |
| O=CC(/C=C/O)/C(=C/S)CCF | -40 ± 1 | 33 ± 1 |
| O=C=CC(CO)/C(S)=C/CCF | -37 ± 1 | 40 ± 1 |

Reactions of BC(=C=O)OC

| product | reaction energy (kcal/mol) | barrier (kcal/mol) |
|---|---|---|
| B=C(C=O)OC | 26 ± 1 | 30 ± 1 |
| B=CC(=O)OC | -7 ± 1 | 37 ± 1 |
| COC1=C(O)B1 | 3 ± 1 | 65 ± 1 |
| BC#CO.C=O | 35 ± 1 | 69 ± 1 |

Reactions of COC(C)(Cl)C1=CON1S

| product | reaction energy (kcal/mol) | barrier (kcal/mol) |
|---|---|---|
| COC(C)(Cl)/C(C=O)=N\S | -56 ± 1 | 6 ± 1 |
| C/C(Cl)=C1/CON1S.C=O | 13 ± 1 | 51 ± 1 |

Reactions of C/N=C/C(C)(C)O

| product | reaction energy (kcal/mol) | barrier (kcal/mol) |
|---|---|---|
| C=C(C)/C=N/C.O | 14 ± 1 | 71 ± 1 |
| C=[NH+][CH-]C(C)(C)O | 36 ± 1 | 77 ± 1 |
| C=NC=C(C)C.O | 16 ± 1 | 94 ± 1 |
| C.C/N=C/C(C)=O | 11 ± 1 | 96 ± 1 |
| C/N=C(/O)C(C)C | -7 ± 1 | 114 ± 1 |

Reactions of C=N[SiH](C)/C=C/C

| product | reaction energy (kcal/mol) | barrier (kcal/mol) |
|---|---|---|
| C=C[C@@H]1N(C)[Si@@H]1C | 26 ± 1 | 60 ± 1 |
| C#N.C/C=C/[SiH2]C | 23 ± 1 | 71 ± 1 |
| CC1CN=[Si](C)C1 | 7 ± 1 | 77 ± 2 |
| C[C@@H]1C=N[Si@H](C)C1 | -20 ± 1 | 88 ± 1 |

Reactions of C[C@@H]1CC[Si@@]1(C)S

| product | reaction energy (kcal/mol) | barrier (kcal/mol) |
|---|---|---|
| CCCC[Si](C)=S | -2 ± 1 | 43 ± 1 |
| CCC(C)[Si](C)=S | 0 ± 1 | 44 ± 1 |
| C.CC1CC[Si]1=S | 21 ± 1 | 55 ± 1 |
| C=CC.C=[Si](C)S | 50 ± 1 | 66 ± 1 |
| C=[Si]1CCC1C.S | 71 ± 1 | 80 ± 1 |
| C=[Si](S)CCCC | 29 ± 1 | 80 ± 1 |